Easiest reactions found, calculated (electronic energies, gas phase; products apart; machine-learned potential)

C=C=CC(S)C(=O)CF

| product | reaction energy (kJ/mol) | barrier (kJ/mol) | kind |
|---|---|---|---|
| C#CC.O=C(C=S)CF | 109 ± 3 | 182 ± 3 |  |
| C=C=C.O=C(C=S)CF | 115 ± 3 | 229 ± 9 |  |
| C#C/C=C/C(=O)CF.S | 80 ± 3 | 248 ± 3 | loss of hydrogen sulfide |
| C=C1CC1(S)C(=O)CF | 19 ± 3 | 280 ± 3 |  |
| C#C/C=C/S.O=CCF | 116 ± 3 | 312 ± 9 |  |

* * *

C[C@]1(NN)[CH-][N+]#C[C@@H]1N

| product | reaction energy (kJ/mol) | barrier (kJ/mol) | kind |
|---|---|---|---|
| C/C(=C\N=C=CN)NN | -163 ± 3 | 14 ± 3 | ring opening |
| CC1(NN)C=NC=C1N | -282 ± 3 | 42 ± 3 | [1,2] hydrogen shift |
| C[C@]1(NN)C=N[C@@H]2N[C@@H]21 | -210 ± 3 | 83 ± 3 |  |

* * *

C=C=NBC(C)(O)SCC

| product | reaction energy (kJ/mol) | barrier (kJ/mol) | kind |
|---|---|---|---|
| C=C=N[BH-]([SH+]CC)C(=C)O | 58 ± 3 | 176 ± 3 |  |
| C=C=NBC(C)=O.CCS | 66 ± 3 | 201 ± 3 |  |
| C=C1NBC(C)(SCC)O1 | -113 ± 3 | 258 ± 3 |  |